Isomers by computed energy, kcal/mol (electronic energies, gas phase; best shapes found; machine-learned potential, ±0.8 kcal/mol)

CC1=C/C(=C(/C)OC=O)C1N < CC1=C2C(=N)[C@@H](C)[C@H]2OCO1 < CC(=C=N)C1C=C(C)OCO1 < C=C1OCO[C@@H]2C1=C(N)[C@H]2C < CC1=C2C(N)=C(C)C2OCO1 < CC1=C=C(N)/C(C)=C\OCO1
0.0, 4.3, 5.5, 11.1, 11.6, 20.2

---

C/N=C(C)/C(C)=N\C=N < C=C1C(C)=NCNN1C < C=NC(=C)/C(C)=N\CN < CC1=C(C)N(C)NC=N1 < CC1=NCN2N(C)C12C < C=C1[C-](C)N=CN[NH+]1C
0.0, 10.2, 10.4, 13.5, 16.6, 61.3

---

O=C(CF)CCCl < O=C(CCl)CCF < OC(/C=C/F)CCl < OC(/C=C\Cl)CF < FC[C@@H]1OC[C@H]1Cl < FC[C@@H]1O[C@H]1CCl < FC/C=[O+]\[CH-]CCl
0.0, 0.2, 13.2, 14.9, 22.6, 24.2, 66.3

---

CO/C(O)=C/C(=O)NC(C)=O < COC(=O)C(O)/C=N\C(C)=O < COC(=O)C(O)/C=N/C(C)=O < COC(=O)C(C=O)OC(C)=N < COC(=O)[C@@H]1O[C@H]1NC(C)=O < C=C(O)N[C@@H]1O[C@H]1C(=O)OC < CO/C([O-])=C\O/C=[NH+]/C(C)=O < CO/C(O)=C1\OC1NC(C)=O
0.0, 17.1, 17.9, 22.1, 23.1, 46.8, 57.4, 59.2